Isomers, calculated energies in kJ/mol (gas phase, no zero-point energy; best shapes found; from a machine-learned potential, ±3 kJ/mol)

isomer,energy
CCN(CCl)C1(C)CS1,0
C=C(CS)N(CC)CCl,5
[CH-]=C(CS)[NH+](CC)CCl,292

---

isomer,energy
[SiH3]c1ccnc([SiH3])n1,0
[SiH2]=[N+]1C=NC=C[C-]1[SiH3],85
[SiH2]=C1C=CN=C([SiH3])N1,121
[SiH2]=C1N=CCC([SiH3])=N1,173
[SiH3][C@@H]1N=C[C@H]2[SiH2]C2=N1,212

---

isomer,energy
ClCc1ncc2c(n1)CCC2,0
C=CCc1ccnc(CCl)n1,76
ClC[C@@]12C[C@H]3CC(=N1)[C@H]3C=N2,303
ClCC12C=CCC(=N1)CC=N2,321

---

isomer,energy
CC1(N)CC2(C=N1)CC2,0
CC(=N)C/N=C/C1CC1,66
C/C(N)=C\N=C/C1CC1,73
C=C(N)C/N=C\C1CC1,91
CC(=N)CNC=C1CC1,137
CC1(N)CN1C=C1CC1,200